Calculated relative energies of isomers, kJ/mol (electronic energies, gas phase; best shapes found; from a machine-learned potential, ±2 kJ/mol)

| isomer | energy |
|---|---|
| CC#CC(=N)CO[SiH3] | 0 |
| CC#C/C(CO)=N\[SiH3] | 37 |
| C=C=C=C(CO)N[SiH3] | 79 |
| CC#CC1(N[SiH3])CO1 | 107 |

| isomer | energy |
|---|---|
| C/C(Br)=C\C=C/Cl | 0 |
| C=C(Br)/C=C/CCl | 10 |
| C=C/C=C(/Br)CCl | 16 |
| ClCC1C=C(Br)C1 | 43 |
| C=C(Br)[C@H]1C[C@@H]1Cl | 53 |